Isomers by computed energy, kcal/mol (gas phase, no zero-point energy; best shapes found; ±0.5 kcal/mol)

isomer,energy
CSC(=O)C=O,0
COC(=S)C=O,13
COC1SC1=O,24
CO[C@@]12O[C@@H]1S2,78